Calculated reactions (electronic energies, gas phase; relative to separate molecules)

product, barrier (kcal/mol)

CC#CC(C)C(O)=S
CC#CC(C)C(=O)S	28.7 ± 0.6
CC=C=CC.O=C=S	37.9 ± 0.6
CC#C/C(C)=C(\O)S	58.5 ± 0.6

CC12CCCCC1=CN=N2
CC1=NN=CC12CCCC2	36.4 ± 0.7
CC12C=NN=C1CCCC2	40.6 ± 0.7
Cn1ncc2c1CCCC2	45.7 ± 0.7
C=CCCC1=C(C)N=NC1	65.8 ± 0.7

CCBN.CN(O)P(C)O
CCB(N)OP(C)N(C)O.[H][H]	37.5 ± 0.7
CC.CN(OBN)P(C)O	37.6 ± 0.7

CC1=CC(O)C=C1
CC1=CCC(O)=C1	29.7 ± 0.3
CC1=CC=C(O)C1	30.6 ± 0.3
CC1=CC=CC1O	52.3 ± 0.3
CC1=C[C@H]2O[C@H]2C1	67.7 ± 0.3